C=C(C)C1CO1 with 9 partners: lowest computed barriers found (gas phase, electronic energies; relative to separate molecules; closed-shell steps only)

- trimethylphosphine → C=C(C)C1CP(C)(C)(C)O1 (barrier 2.03 ± 0.04 eV, reaction energy -1.11 ± 0.03 eV)
- methanethiol → CSC(C)(C)C1CO1 (barrier 1.85 ± 0.03 eV, reaction energy -1.03 ± 0.02 eV)
- methyl vinyl ether → C=C(CCCOC)C1CO1 (barrier 1.54 ± 0.09 eV, reaction energy -0.86 ± 0.02 eV)
- dimethylamine → CN(C)C(C)(C)C1CO1 (barrier 2.00 ± 0.03 eV, reaction energy -0.81 ± 0.03 eV)
- furan → C=C(C[C@@H]1CC=CO1)[C@H]1CO1 (barrier 1.71 ± 0.02 eV, reaction energy -0.27 ± 0.02 eV)
- silane → C=C(C)CCO[SiH3] (barrier 2.20 ± 0.02 eV, reaction energy -2.70 ± 0.02 eV)
- hydroxylamine → CC(C)(ON)C1CO1 (barrier 1.97 ± 0.02 eV, reaction energy -0.83 ± 0.02 eV)
- 2-methoxybutadiene → COC1=CC[C@@](C)([C@H]2CO2)CC1 (barrier 1.24 ± 0.02 eV, reaction energy -1.87 ± 0.02 eV)
- nitric acid → CC(C)(O[N+](=O)[O-])C1CO1 (barrier 1.03 ± 0.03 eV, reaction energy -0.74 ± 0.03 eV)